Loss of carbon dioxide, calculated reaction energy (gas phase, electronic energies; products apart; closed-shell steps only; from a machine-learned potential, ±0.5 kcal/mol)

(reaction energy; kcal/mol)
NC(=S)CCC(=O)O>>CCC(N)=S.O=C=O  -2
NC(=S)CC(=O)O>>C=C(N)S.O=C=O  +12
C=CC(COCC)C(=O)O>>C=CCCOCC.O=C=O  -6
C=CC(COCC)C(=O)O>>C/C=C/COCC.O=C=O  -7
COCPCCC(=O)O>>CCPCOC.O=C=O  -5
CO/C=C1\COCN1C(=O)O>>CO/C=C1\COCN1.O=C=O  +3